Lowest calculated barriers found (gas phase, electronic energies; machine-learned potential, ±3 kJ/mol)

**C[C@@H]1CCC[C@@]1(N)[C@@H]1CN1**
1. [CH2-]/[NH+]=C/[C@]1(N)CCC[C@H]1C; activation energy 210 kJ/mol   ΔE = +90 kJ/mol  (ring opening)